Lowest calculated barriers found (electronic energies, gas phase; closed-shell steps only)

reaction, reaction energy, barrier (kcal/mol)
CCC1(C)[SiH2]C(N)=C(C)C1=O >> CC[C@]1(C)[SiH2][C@](C)(C=N)C1=O  29 ± 1  77 ± 1
CCC1(C)[SiH2]C(N)=C(C)C1=O >> CCC1(C)[SiH]=C(N)C(C)=C1O  33 ± 1  77 ± 1
CCC1(C)[SiH2]C(N)=C(C)C1=O >> CC[C@]1(C)[SiH2][C@@]2(N)CC2=C1O  61 ± 1  82 ± 2
CCC1(C)[SiH2]C(N)=C(C)C1=O >> CC[C@]1(C)[SiH2]C(=N)[C@@H](C)C1=O  15 ± 1  93 ± 1
CCC1(C)[SiH2]C(N)=C(C)C1=O >> C=C(CC)[SiH2]C(N)C(C)=C=O  41 ± 1  96 ± 1
C=C[C@]1(C)C[C@@]1(C)CN >> C/C=C(C)\C=C(/C)CN  -11 ± 1  57 ± 2